Computed reactant, transition state and product (gas phase, no zero-point energy; ±1.4 kcal/mol)

CS/C=C/C(=O)CN(C)C → C/[S+]=C/C/C([O-])=C/N(C)C ([1,3] hydrogen shift)

23
reactant, positions in Å
C -0.909 -1.661 -1.302
C -0.851 -1.147 -0.065
C -0.043 0.067 0.187
O 0.542 0.662 -0.697
C 0.005 0.506 1.647
S -1.820 -3.063 -1.742
C -1.344 -3.227 -3.472
N 0.775 1.672 1.985
C 2.201 1.516 1.753
C 0.255 2.901 1.410
H -0.355 -1.164 -2.092
H -1.371 -1.606 0.766
H 0.377 -0.349 2.223
H -1.032 0.653 1.969
H -1.571 -2.315 -4.018
H -1.937 -4.041 -3.879
H -0.290 -3.471 -3.562
H 2.544 0.596 2.228
H 2.466 1.483 0.691
H 2.726 2.350 2.219
H -0.802 2.996 1.660
H 0.365 2.952 0.322
H 0.782 3.746 1.853

23
transition state, 64 kcal/mol above the reactant
C -0.491 -2.073 -0.992
C -0.803 -0.993 -0.213
C 0.095 0.225 -0.265
O 1.038 0.326 -1.037
C -0.153 1.003 0.933
S -1.475 -3.498 -1.085
C -1.110 -3.989 -2.782
N 0.626 2.003 1.389
C 2.010 2.142 0.974
C 0.041 3.127 2.086
H 0.459 -2.078 -1.517
H -1.818 -0.865 0.150
H -0.176 -0.745 1.039
H -1.166 0.985 1.317
H -1.521 -3.270 -3.484
H -1.569 -4.961 -2.942
H -0.035 -4.075 -2.923
H 2.435 1.164 0.780
H 2.105 2.739 0.065
H 2.560 2.626 1.780
H -0.915 2.838 2.513
H -0.121 3.972 1.409
H 0.700 3.453 2.890

23
product, 41 kcal/mol relative to the reactant
C -0.568 -2.059 -1.053
C -0.866 -1.045 -0.025
C 0.191 0.050 0.043
O 1.177 0.023 -0.706
C -0.086 1.044 1.025
S -1.607 -3.404 -1.245
C -0.800 -4.238 -2.618
N 0.671 2.118 1.349
C 1.779 2.586 0.537
C 0.116 3.106 2.248
H 0.325 -1.974 -1.653
H -1.836 -0.561 -0.205
H -0.949 -1.492 0.974
H -0.973 0.916 1.630
H -0.810 -3.604 -3.502
H -1.360 -5.147 -2.818
H 0.223 -4.493 -2.352
H 2.181 1.763 -0.039
H 1.441 3.370 -0.149
H 2.540 3.007 1.193
H -0.589 2.633 2.926
H -0.400 3.896 1.693
H 0.917 3.558 2.828

Bond lengths, start to saddle to product (Å; atoms in order): C5-H13 1.10, 1.75, 2.68; C2-H13 2.72, 1.42, 1.10